Retro-[2+2] cycloaddition, calculated (electronic energies, gas phase; products apart; closed-shell steps only; ±0.6 kcal/mol)

reaction energy in kcal/mol
CC1=C(C)C2(CCO1)OCS2>>C=O.CC1=C(C)C(=S)CCO1  +4
N=C(F)[C@H]1O[C@@H](F)S1>>N=C(F)C=S.O=CF  -1
C[C@H](CS)N1NC[C@@H]1Cl>>C=N.CC(CS)/N=C/Cl  -10
N=C(F)[C@H]1O[C@@H](F)S1>>FC=S.N=C(F)C=O  +13
N=C1O[C@H](CO)[C@H]1N>>N/C=C/CO.N=C=O  -6
O=C1CC=NCC12COC2>>C=C1CN=CCC1=O.C=O  +8
OC1(O)CCO1>>C=C.O=C(O)O  -11
C[C@H]1C[C@@H](C(=O)O)O1>>C=CC(=O)O.CC=O  +4
CC(=S)CCC1(C)CPN1>>C=C(C)CCC(C)=S.N=P  +28
COC1(N(C)O)CCO1>>C=C.COC(=O)N(C)O  -9
C[C@H](Br)[C@@]1(C)CCO1>>C=C.CC(=O)C(C)Br  +7
C[C@H]1CC[C@]1(C)CF>>C/C=C(\C)CF.C=C  +23